Lowest calculated barriers found (electronic energies, gas phase; products apart; closed-shell steps only)

product, barrier, reaction energy (kcal/mol)

# CN(C)c1cnco1
CN(C)C=C=NC=O	76.1 ± 0.6	33.0 ± 0.6
CN(C)C1C#[N+][CH-]O1	77.4 ± 0.6	70.7 ± 0.6  ([1,2] hydrogen shift)
CN(C)c1[c-][nH+]co1	90.8 ± 0.6	48.5 ± 0.6  ([1,2] hydrogen shift)

# CC(=O)NCC(C)ON=O
CC(=O)CNC(C)=O.N=O	42.3 ± 0.7	8.9 ± 0.7
C/C(O)=N\CC(C)ON=O	47.8 ± 0.7	14.5 ± 0.7  ([1,3] hydrogen shift)
CC(=O)N(CC(C)O)N=O	48.4 ± 0.7	-3.4 ± 0.7
C=CCNC(C)=O.O=NO	58.0 ± 0.7	22.0 ± 0.7
C=C(C)ON=O.CC(=N)O	68.4 ± 0.7	31.7 ± 0.7
CC(=O)NCC=O.CN=O	69.0 ± 0.7	13.1 ± 0.7
C.CC(CN=C=O)ON=O	87.1 ± 0.7	18.4 ± 0.7  (loss of methane)

# C=C(C)/C(=C/O)CC
CCC1=C(C)CC1O	37.7 ± 0.3	8.1 ± 0.3  (ring closure (ring of 4))
C=C(C)C(C=O)CC	66.8 ± 0.3	-3.8 ± 0.3  ([1,3] hydrogen shift)
C.C=C(C)C(=C)C=O	67.8 ± 0.4	12.2 ± 0.3  (loss of methane)
CCC(C=O)=C(C)C	85.4 ± 0.3	-8.4 ± 0.3  ([1,5] hydrogen shift)